[3,3] sigmatropic shift, calculated (gas phase, electronic energies; ±0.7 kcal/mol)

(reaction energy, barrier; kcal/mol)
CC#CO[C@@H]1O[C@H](C)C1=O → CC(=C=O)OC1=COC1C: +3.5, 33.9
CC(=O)NN(C)C=C=N → C/N=C/C(=N)OC(C)=N: -30.4, 38.0
C=COC1(O)C(=C)CNC1=C → C=C1CNC(CCC=O)=C1O: -18.7, 28.2
C=C(C)ON(CBr)C(=C)N → CC(=O)CC/C(N)=N\CBr: -62.5, 24.4
OC1(OC#CCl)C=C1 → O=C=C(Cl)C1C=C1O: -36.1, 18.8
C=NC[C@@](F)(C#N)[C@@H](C)CC → C=NCN=C=C(F)C(C)CC: +36.5, 51.3
C=COC(C)C(=C\C)/N=N/C → C/C=C(/N=N/C)C(C)CC=O: -15.9, 34.1
O=C(Cl)C1=NC2CN=C1O2 → O=C(Cl)C12N=CCN1C2=O: -48.4, 30.2
C=CCC(F)=C=C=O → C=CCC(=O)C#CF: +22.8, 45.2
CCC(=C=O)C1=CCOC1=S → C=CC1(C(=C=O)CC)SC1=O: +22.6, 51.2
C=C=CSC(S)C(=C)C → C=C(C=S)C/C(C)=C/S: -21.4, 20.5
C=C(C)ON(CBr)C(=C)N → CC(=O)CC/C(N)=N/CBr: -63.8, 21.0